Lowest calculated barriers found (gas phase, electronic energies; reactants and products apart; closed-shell steps only)

OO.[N-]=[N+]=NCC1CCC1

| product | reaction energy (kJ/mol) | barrier (kJ/mol) | kind |
|---|---|---|---|
| N#N.O.O=NCC1CCC1 | -318 ± 3 | 199 ± 9 | loss of water |

CC(C)CN=[N+]=[N-].OO

| product | reaction energy (kJ/mol) | barrier (kJ/mol) | kind |
|---|---|---|---|
| CC(C)CN=O.N#N.O | -317 ± 3 | 204 ± 9 | loss of water |

CC(=O)OCN=[N+]=[N-].S

| product | reaction energy (kJ/mol) | barrier (kJ/mol) | kind |
|---|---|---|---|
| CC(=O)OCN[N+](=[N-])S | +101 ± 3 | 159 ± 3 | addition |
| CC(O)(S)OCN=[N+]=[N-] | +30 ± 3 | 191 ± 3 | addition |

CN=[N+]=[N-].S

| product | reaction energy (kJ/mol) | barrier (kJ/mol) | kind |
|---|---|---|---|
| CN[N+](=[N-])S | +91 ± 2 | 151 ± 1 | addition |
| CNS.N#N | -233 ± 2 | 163 ± 9 |  |
| C/N=[N+](/[NH-])S | +96 ± 2 | 209 ± 2 | addition |

S.[N-]=[N+]=NCc1ccc(C(F)(F)F)cc1

| product | reaction energy (kJ/mol) | barrier (kJ/mol) | kind |
|---|---|---|---|
| [NH-]/[N+](S)=N/Cc1ccc(C(F)(F)F)cc1 | +97 ± 4 | 206 ± 4 | addition |
| [N-]=[N+]=NCC1=CC=C(C(F)(F)F)CC1S | +40 ± 4 | 247 ± 4 | addition |
| [N-]=[N+]=NCC1(S)C=CC(C(F)(F)F)=CC1 | +52 ± 4 | 263 ± 4 | addition |

BO.CS(=O)CN=[N+]=[N-]

| product | reaction energy (kJ/mol) | barrier (kJ/mol) | kind |
|---|---|---|---|
| CS(=O)CNBO.N#N | -463 ± 3 | 67 ± 3 |  |

BO.[N-]=[N+]=NCO

| product | reaction energy (kJ/mol) | barrier (kJ/mol) | kind |
|---|---|---|---|
| N#N.OCN1[BH2-][OH+]1 | -21 ± 2 | 93 ± 2 |  |
| [H][H].[N-]=[N+]=NC(O)BO | +13 ± 2 | 185 ± 2 |  |

BO.C=CCN=[N+]=[N-]

| product | reaction energy (kJ/mol) | barrier (kJ/mol) | kind |
|---|---|---|---|
| C=CCNBO.N#N | -449 ± 2 | 76 ± 2 |  |
| C=CCN1[BH2-][OH+]1.N#N | -33 ± 2 | 95 ± 2 |  |

BO.CN=[N+]=[N-]

| product | reaction energy (kJ/mol) | barrier (kJ/mol) | kind |
|---|---|---|---|
| C/N=N/NBO | -214 ± 2 | 94 ± 2 | addition |
| [H][H].[N-]=[N+]=NCBO | +16 ± 2 | 187 ± 2 |  |
| C=N[N+](=N)[BH2-]O | +28 ± 2 | 245 ± 2 | addition |

CN=[N+]=[N-].NO

| product | reaction energy (kJ/mol) | barrier (kJ/mol) | kind |
|---|---|---|---|
| C/N=N/[N-][NH2+]O | +91 ± 2 | 105 ± 2 | addition |

NO.[N-]=[N+]=NCc1ccc(C(F)(F)F)cc1

| product | reaction energy (kJ/mol) | barrier (kJ/mol) | kind |
|---|---|---|---|
| O[NH2+][N-]/N=N/Cc1ccc(C(F)(F)F)cc1 | +98 ± 5 | 109 ± 5 | addition |

C=CC(=C)C.[N-]=[N+]=NCC1CCC1

| product | reaction energy (kJ/mol) | barrier (kJ/mol) | kind |
|---|---|---|---|
| C=CC1(C)CN(CC2CCC2)N=N1 | -99 ± 4 | 98 ± 4 | [3+2] cycloaddition |